Easiest reactions found, calculated (gas phase, electronic energies; reactants and products apart; ±0.7 kcal/mol)

Start: CC1=C(NS)C1.N=C1C=C1

| product | barrier (kcal/mol) | reaction energy (kcal/mol) | kind |
|---|---|---|---|
| C[C@]1([C@H]2C=C2N)C/C1=N\S | 6.1 | -43.4 | addition |
| CC1(C2(N)C=C2)C/C1=N\S | 20.7 | -38.7 | addition |
| C=C1C[C@]1(NS)[C@H]1CC1=N | 26.0 | -46.2 | addition |
| CC1C/C1=N\S.N=C1C=C1 | 32.5 | -16.2 | hydrogen shift, carried by another molecule |